Lowest calculated barriers found (gas phase, electronic energies; products apart; closed-shell steps only; from a machine-learned potential, ±0.6 kcal/mol)

O=COB1CCN=C1F
1. C=C/N=C(/F)BOC=O; activation energy 57.9 kcal/mol; reaction energy 26.8 kcal/mol
2. OB1CCN=C1F.[C-]#[O+]; activation energy 60.4 kcal/mol; reaction energy 1.0 kcal/mol
3. O=BCC/N=C(/F)C=O; activation energy 62.6 kcal/mol; reaction energy 10.7 kcal/mol
4. O=CO/B=C/C/N=C/F; activation energy 68.4 kcal/mol; reaction energy 50.9 kcal/mol
5. O[C@H]1OB2CC=N[C@]21F; activation energy 78.0 kcal/mol; reaction energy 40.5 kcal/mol
6. O=CO[B-]1=CC[NH+]=C1F; activation energy 78.6 kcal/mol; reaction energy 15.9 kcal/mol
7. FC12N=CCB1OCO2; activation energy 89.7 kcal/mol; reaction energy 20.8 kcal/mol

C=C(F)/C(C)=C(Cl)\C=C\F
1. CC1=C(F)CC(F)C=C1Cl; activation energy 26.4 kcal/mol; reaction energy -23.7 kcal/mol